Computed activation energies (gas phase, no zero-point energy; relative to separate molecules; closed-shell steps only)

Reactions of CC1CN(C)N[SiH2]1
→ C=NCC(C)[SiH2]N: Ea = 275 ± 9 kJ/mol
→ C/N=C/C(C)[SiH2]N: Ea = 275 ± 9 kJ/mol
→ C[C@@H]1CN(C)[Si@@H]1N: Ea = 282 ± 9 kJ/mol
→ CC1CNCN[SiH2]1: Ea = 378 ± 9 kJ/mol


Reactions of C=C=C=C(C)[BH2-][O+]1CC1C=O
→ CC#C[C@@]1(C)[BH2-][O+]2[C@@H](C=O)[C@@H]21: Ea = 277 ± 3 kJ/mol


Reactions of CN[C@@H](C)C[C@H](C)C(C)C
→ C.C/N=C/CC(C)C(C)C: Ea = 350 ± 9 kJ/mol


Reactions of CC[C@]12CC[C@H](C1)C2
→ C=CCCC(=C)CC: Ea = 264 ± 8 kJ/mol
→ CCC1(C)CC=CC1: Ea = 289 ± 8 kJ/mol
→ CCC1(C)C=CCC1: Ea = 300 ± 8 kJ/mol
→ C/C=C1/CCC(C)C1: Ea = 375 ± 1 kJ/mol


Reactions of C=COC(F)=S.FC1=CNO1
→ C=CO[C@@](F)(S)[C@]1(F)C=NO1: Ea = 97 ± 3 kJ/mol
→ C[C@@H](OC(F)=S)[C@@]1(F)C=NO1: Ea = 109 ± 3 kJ/mol


Reactions of C=C(C)C(=C)/C=C(/C)O
→ C=C(C)/C(C)=C/C(C)=O: Ea = 101 ± 2 kJ/mol
→ CC(=O)/C=C1/CCC1C: Ea = 242 ± 9 kJ/mol
→ C=C(C)[C@@H]1C[C@H]1C(C)=O: Ea = 266 ± 2 kJ/mol


Reactions of CN(C)C(C)(F)C=O
→ CC(=C=O)N(C)C.F: Ea = 182 ± 2 kJ/mol
→ C/C(F)=C/O.C=NC: Ea = 236 ± 2 kJ/mol
→ C.CN(C)C(F)=C=O: Ea = 347 ± 2 kJ/mol


Reactions of C=C/C(C)=C/Cl.CCSSC
→ C/C=C(/C)[C@@H](Cl)[C@@H](C)SSC: Ea = 206 ± 9 kJ/mol


Reactions of CC[C@@H]1CO[C@](N)(OC)C1
→ CCC1COC(=N)C1.CO: Ea = 209 ± 3 kJ/mol
→ CCC1C=C(N)OC1.CO: Ea = 219 ± 3 kJ/mol
→ CCC(CO)CC(=N)OC: Ea = 220 ± 3 kJ/mol
→ CCC(/C=C(/N)OC)CO: Ea = 282 ± 3 kJ/mol
→ CCC(C)COC(=N)OC: Ea = 407 ± 3 kJ/mol
→ CC(C)[C@@H]1CO[C@](N)(O)C1: Ea = 428 ± 3 kJ/mol


Reactions of C=C=C(C=O)CC=C
→ C#C[C@@]1(C=O)C[C@H]1C: Ea = 180 ± 1 kJ/mol
→ C=CC1C(=C)/C1=C/O: Ea = 253 ± 8 kJ/mol
→ C=C/C=C(/C=C)C=O: Ea = 281 ± 1 kJ/mol
→ C=C=C.CC#CC=O: Ea = 292 ± 1 kJ/mol
→ C=C=C1CCCC1=O: Ea = 304 ± 2 kJ/mol


Reactions of B1C=COC1.O=C(O)C1NO1
→ O[C@@H](OB1C=COC1)[C@H]1NO1: Ea = 79 ± 3 kJ/mol


Reactions of ClCN1C=C1.FC1=NNCO1
→ C=N/C=C\N1COC(F)=N1.Cl: Ea = 89 ± 3 kJ/mol
→ FC1=NNCOC2[CH-][N+]12CCl: Ea = 164 ± 3 kJ/mol